[4+3] cycloaddition: 12 computed examples (gas phase, no zero-point energy; relative to separate molecules)

reaction energy, barrier in eV
C#[N+][O-].C=C(C)/C=C/C=O>>C=C(C)C1C=COC=NO1  -0.68 ± 0.03  1.31 ± 0.03
C#[N+][O-].O=C/C=C/c1ccccc1>>C1=CC(c2ccccc2)ON=CO1  -0.72 ± 0.04  1.26 ± 0.04
C=CC=O.C=[O+][O-]>>C1=COCOOC1  -2.22 ± 0.01  0.28 ± 0.01
C=[N+](C)[O-].N/C=C/C=O>>CN1COC=CC(N)O1  -0.49 ± 0.03  0.75 ± 0.03
C#[N+][O-].NC/C=C/C=O>>NCC1C=COC=NO1  -0.98 ± 0.03  1.15 ± 0.03
C#[N+][O-].O=C/C=C/C1CCC1>>C1=CC(C2CCC2)ON=CO1  -0.91 ± 0.03  1.27 ± 0.03
C=CC=O.C=[N+](C)[O-]>>CN1COC=CCO1  -0.61 ± 0.03  0.77 ± 0.02
C=[O+][O-].O=C/C=C/CF>>FCC1C=COCOO1  -2.25 ± 0.03  0.17 ± 0.03
C#[N+][O-].CC/C=C/C=O>>CCC1C=COC=NO1  -0.90 ± 0.03  1.22 ± 0.03
C#[N+][O-].C=C/C=C/C=O>>C=CC1C=COC=NO1  -0.74 ± 0.03  1.22 ± 0.03
C#[N+][O-].CC(=O)/C=C/C=O>>CC1=CC(C=O)ON=CO1  -0.76 ± 0.03  1.30 ± 0.03
C#[N+][O-].N#Cc1ccc(/C=C\C=O)cc1>>N#Cc1ccc(C2C=COC=NO2)cc1  -0.92 ± 0.05  1.28 ± 0.05